Calculated barriers for different R in [R]CN=C=O ([1,4] hydrogen shift) (gas phase, no zero-point energy; closed-shell steps only; lowest routes found; machine-learned potential, ±0.7 kcal/mol)

R = 2-thienyl: O=C=NCc1cccs1 → O[C]/N=C\c1cccs1

barrier, reaction energy (kcal/mol)
2-thienyl: 91.4, 47.6
4-fluorophenyl: 91.6, 47.5
phenyl: 91.6, 47.6
4-cyanophenyl: 91.8, 47.1
4-pyridyl: 92.2, 47.7
vinyl: 92.6, 48.8